Computed activation energies (gas phase, electronic energies; relative to separate molecules; closed-shell steps only)

Reactions of C#CB(C)C#N.CPCl
- C#C.CB(C#N)P(C)Cl: activation energy 1.21 ± 0.03 eV
- CB(C#N)/C=C/CPCl: activation energy 3.39 ± 0.03 eV

Reactions of C=C(C)NC=S.C=CC(O)SC
- C=C(C[C@H](C)[C@@H](O)SC)NC=S: activation energy 1.69 ± 0.04 eV  (addition)
- CS[C@H](O)[C@@H](C)C/C(C)=N\C=S: activation energy 1.73 ± 0.04 eV  (addition)

Reactions of C=C(C)N=C=NS
- CC1=N/C(=N/S)C1: activation energy 1.55 ± 0.02 eV  (ring closure (ring of 4))
- CC1(C)N=C1N=S: activation energy 2.00 ± 0.03 eV
- C=C(C)NC#[N+][S-]: activation energy 2.21 ± 0.02 eV  ([1,4] hydrogen shift)
- CC(C)=NC1=NS1: activation energy 2.38 ± 0.02 eV
- C#CC.N#CNS: activation energy 2.65 ± 0.02 eV
- C=C=C.N#CNS: activation energy 2.80 ± 0.02 eV
- C=C(C)/N=C/N=S: activation energy 2.84 ± 0.09 eV  ([1,3] hydrogen shift)

Reactions of CC[C@]12CO[C@H]1C2
- C=C(CC)CC=O: activation energy 1.80 ± 0.09 eV
- C=O.CCC1=CC1: activation energy 2.92 ± 0.09 eV  (retro-[2+2] cycloaddition)
- CCC1(CO)C=C1: activation energy 2.92 ± 0.09 eV

Reactions of COC(=O)C(C)(C)C=S
- C=C(C)C(=O)OC.C=S: activation energy 2.85 ± 0.09 eV
- CC1(C)C(=O)OCC1S: activation energy 2.86 ± 0.03 eV
- COC(O)=C(C)C.[C-]#[S+]: activation energy 2.96 ± 0.03 eV
- C=O.CC(C)(C=O)C=S: activation energy 3.48 ± 0.03 eV  (loss of formaldehyde)
- C=C(C)C=S.CO[C]O: activation energy 3.50 ± 0.03 eV
- CC(C)(C=S)C1(O)CO1: activation energy 3.97 ± 0.03 eV

Reactions of C/C=C(\O)C(F)(CO)CO
- C=O.CC/C(O)=C(/F)CO: activation energy 1.93 ± 0.03 eV  (loss of formaldehyde)
- CC[C@]1(O)OC[C@]1(F)CO: activation energy 2.60 ± 0.03 eV
- CCC(=O)C(F)(CO)CO: activation energy 2.84 ± 0.03 eV
- C/C=C(O)/C(=C/O)CO.F: activation energy 2.85 ± 0.03 eV  (loss of hydrogen fluoride)
- C=CC(O)=C(CO)CO.F: activation energy 3.28 ± 0.03 eV  (loss of hydrogen fluoride)
- C[C@H]1OC[C@](F)(CO)[C@@H]1O: activation energy 3.49 ± 0.03 eV
- C/C=C(\O)C(F)(C=O)CO.[H][H]: activation energy 4.23 ± 0.03 eV  (loss of hydrogen)

Reactions of C[C@H](CC(C)(C)CS)[C@H](N)F
- CC(C=N)CC(C)(C)CS.F: activation energy 1.94 ± 0.03 eV  (loss of hydrogen fluoride)
- C.C/C(=C/S)C[C@@H](C)[C@H](N)F: activation energy 3.58 ± 0.03 eV  (loss of methane)
- CCCC(C)(C)CS.N=CF: activation energy 4.60 ± 0.03 eV

Reactions of CCB(CC)C(C)C
- C=C.CCBC(C)C: activation energy 1.47 ± 0.02 eV  (loss of ethylene)
- C=CC.CCBCC: activation energy 1.56 ± 0.02 eV  (loss of propene)
- CCCB(CC)CC: activation energy 2.21 ± 0.02 eV
- CCB(C)CC(C)C: activation energy 2.69 ± 0.03 eV